Computed reactions and barriers (gas phase, electronic energies; products apart; closed-shell steps only; from a machine-learned potential)

CS(=O)(=O)CC(=O)[CH:1]([OH:2])[S:3]C → CS(=O)(=O)CC(=O)[CH:1]=[O:2].C[SH:3] (loss of methanethiol): broken C1-S3, O2-H4; formed S3-H4; ΔE +21.0 ± 0.8 kcal/mol   barrier 54.9 ± 0.8 kcal/mol

CSC(O)C(=O)[CH2:1]S(C)(=O)=[O:2] → CSC(O)C(=O)[CH:1]=S(C)(=O)[OH:2] ([1,3] hydrogen shift): broken C1-H3; formed O2-H3; ΔE +32.8 ± 0.8 kcal/mol   barrier 62.5 ± 0.8 kcal/mol

CSC(O)C(=O)CS(=O)([CH3:1])=[O:2] → CSC(O)C(=O)CS(=O)(=[CH2:1])[OH:2] ([1,3] hydrogen shift): broken C1-H3; formed O2-H3; ΔE +48.3 ± 0.8 kcal/mol   barrier 67.0 ± 0.8 kcal/mol

CSC(O)[C:1](CS(=O)([CH3:3])=[O:4])=[O:2] → CSC(O)[C:1]1([OH:2])CS(=O)(=[CH2:3])[O:4]1 (rearrangement): broken C3-H5; formed C1-O4, O2-H5; ΔE +57.9 ± 0.8 kcal/mol   barrier 67.2 ± 0.8 kcal/mol

---

COCC([OH:1])[C:2](CF)=[O:3] → COC[C@@H]1[O:1][C@:2]1(CF)[OH:3] (rearrangement): broken O1-H4; formed O1-C2, O3-H4; ΔE +18.5 ± 0.6 kcal/mol   barrier 57.1 ± 0.6 kcal/mol

COC[CH:1](O)C(CF)=[O:2] → COC/[C:1](O)=C(/CF)[OH:2] ([1,3] hydrogen shift): broken C1-H3; formed O2-H3; ΔE +8.2 ± 0.6 kcal/mol   barrier 71.7 ± 0.6 kcal/mol

COCC(O)C(=[O:1])[CH2:2]F → COCC(O)/C([OH:1])=[CH:2]\F ([1,3] hydrogen shift): broken C2-H3; formed O1-H3; ΔE +10.6 ± 0.6 kcal/mol   barrier 73.3 ± 0.6 kcal/mol

OC(CO[CH3:3])[C:1](CF)=[O:2] → O[C@H]1CO[CH2:3][C@:1]1(CF)[OH:2] (rearrangement): broken C3-H4; formed C1-C3, O2-H4; ΔE -7.2 ± 0.6 kcal/mol   barrier 81.4 ± 0.6 kcal/mol

O=C(CF)C(O)[CH2:1][O:2][CH3:3] → O=C(CF)C(O)[CH:1]=[O:2].[CH4:3] (loss of methane): broken C1-H4, O2-C3; formed C3-H4; ΔE +1.5 ± 0.6 kcal/mol   barrier 91.8 ± 2.1 kcal/mol

CO[CH2:3][CH:1](C(=O)CF)[OH:2] → CO[CH3:3].O=C(CF)[CH:1]=[O:2] (fragmentation): broken C1-C3, O2-H4; formed C3-H4; ΔE +24.5 ± 0.6 kcal/mol   barrier 105.3 ± 0.6 kcal/mol

---

CN(N)[C:1]#[C:2][CH2:3]C=[O:4] → CN(N)[c:1]1[cH:2][cH:3]c[o:4]1 (rearrangement): broken C3-H5; formed C1-O4, C2-H5; ΔE -37.4 ± 0.6 kcal/mol   barrier 51.2 ± 0.6 kcal/mol

CN(N)C#C[CH2:1][CH:2]=O → C[N+](N)=C=C=[CH:1][CH2:2][O-] ([1,2] hydrogen shift): broken C1-H3; formed C2-H3; ΔE +52.8 ± 0.6 kcal/mol   barrier 56.1 ± 0.6 kcal/mol

C[N:1](C#C[CH2:3]C=O)[NH2:2] → C[N:1]=C=C=[CH:3]C=O.[NH3:2] (loss of ammonia): broken N1-N2, C3-H4; formed N2-H4; ΔE -9.3 ± 0.6 kcal/mol   barrier 58.8 ± 0.6 kcal/mol

---

CSCC(=O)[CH:1]([OH:2])[N+:3](=O)[O-:4] → CSCC(=O)[CH:1]=[O:2].O=[N:3][OH:4] (fragmentation): broken C1-N3, O2-H5; formed O4-H5; ΔE +11.3 ± 0.7 kcal/mol   barrier 26.6 ± 0.7 kcal/mol

CS[CH2:4]C([CH:1]([OH:2])[N+:5](=O)[O-:6])=[O:3] → CS/[CH:4]=C(\[CH:1]=[O:2])[OH:3].O=[N:5][OH:6] (fragmentation): broken C1-N5, O2-H7, C4-H8; formed O3-H7, O6-H8; ΔE +14.0 ± 0.7 kcal/mol   barrier 45.4 ± 0.7 kcal/mol

CSC[C:2](=O)[CH:1](O)[N+](=O)[O-:3] → CSC[C:2](=O)[O:3]/[N+]([O-])=[CH:1]\O ([1,3] shift of a group): broken C1-C2; formed C2-O3; ΔE +12.1 ± 0.7 kcal/mol   barrier 51.7 ± 0.7 kcal/mol

C[S:3]CC(=O)C(O)[N+:1](=O)[O-:2] → C[S:3](CC(=O)C(O)[N:1]=O)=[O:2] ([1,5] shift of a group): broken N1-O2; formed O2-S3; ΔE +8.8 ± 0.7 kcal/mol   barrier 60.0 ± 0.7 kcal/mol

CSCC(=O)[CH:1](O)[N+](=O)[O-:2] → CSCC(=O)/[C:1](O)=[N+](/[O-])[OH:2] ([1,3] hydrogen shift): broken C1-H3; formed O2-H3; ΔE +3.5 ± 0.7 kcal/mol   barrier 60.6 ± 0.8 kcal/mol

O=C(C[S:2][CH3:3])C(O)[N+](=O)[O-:1] → O=C(C[S-:2])C(O)[N+](=O)[O:1][CH3:3] ([1,6] shift of a group): broken S2-C3; formed O1-C3; ΔE +53.9 ± 2.1 kcal/mol   barrier 85.5 ± 2.1 kcal/mol

---

C[CH2:4][CH2:3][NH:2]C(F)=[CH2:1] → C[CH:4]=[CH2:3].FC([CH3:1])=[NH:2] (loss of propene): broken N2-C3, C4-H5; formed C1-H5; ΔE +7.3 ± 0.5 kcal/mol   barrier 51.4 ± 0.5 kcal/mol

C=[C:1]([F:2])[NH:3]CCC → C=[C:1]=[N:3]CCC.[FH:2] (loss of hydrogen fluoride): broken C1-F2, N3-H4; formed F2-H4; ΔE +18.9 ± 0.5 kcal/mol   barrier 55.4 ± 0.5 kcal/mol

CCC[NH:2]C(F)=[CH2:1] → CCC/[N:2]=C(\F)[CH3:1] ([1,3] hydrogen shift): broken N2-H3; formed C1-H3; ΔE -11.1 ± 0.5 kcal/mol   barrier 60.0 ± 0.5 kcal/mol

CCCN[C:2](=[CH2:1])[F:3] → CCCN[C:2]#[CH:1].[FH:3] (loss of hydrogen fluoride): broken C1-H4, C2-F3; formed F3-H4; ΔE +34.8 ± 0.5 kcal/mol   barrier 60.3 ± 0.5 kcal/mol

C=C(F)[NH:1][CH2:2][CH2:3]C → C=C(F)[NH2:1].C[CH:3]=[CH2:2] (loss of propene): broken N1-C2, C3-H4; formed N1-H4; ΔE +18.9 ± 0.5 kcal/mol   barrier 83.0 ± 0.5 kcal/mol

---

Cl/C(=C/O[CH3:2])N=[CH2:1] → Cl/C([CH-][O+]=[CH2:2])=N/[CH3:1] ([1,6] hydrogen shift): broken C2-H3; formed C1-H3; ΔE +36.9 ± 0.5 kcal/mol   barrier 42.2 ± 0.5 kcal/mol

Cl/C(=C/[O:2][CH3:3])N=[CH2:1] → Cl/C(C=[O:2])=N/[CH2:1][CH3:3] ([1,5] shift of a group): broken O2-C3; formed C1-C3; ΔE -22.6 ± 0.5 kcal/mol   barrier 52.3 ± 0.5 kcal/mol